Loss of propene, calculated (gas phase, electronic energies; products apart, ions in contact; closed-shell steps only; from a machine-learned potential, ±0.6 kcal/mol)

barrier, reaction energy in kcal/mol
CC(C)C/C(F)=[O+]/C(C)(C)C | C=C(F)[OH+]C(C)(C)C.C=CC | 52.2 | 44.5
C=CCCNCCS | C=CC.C=NCCS | 49.2 | 17.6
CC(C)OC(C)C(=N)O | C=CC.CC(O)C(=N)O | 70.7 | 19.1
CCCN/C(=C\O)PN | C=CC.N=C(CO)PN | 60.3 | 16.7
C=CCC(C)(Br)CN | C=C(Br)CN.C=CC | 64.1 | 27.2
C=C(O)C(Cl)OC(C)C | C=C(O)C(O)Cl.C=CC | 69.9 | 19.7